Loss of acetaldehyde, calculated (electronic energies, gas phase; products apart; closed-shell steps only; machine-learned potential, ±2 kJ/mol)

(barrier, reaction energy; kJ/mol)
C[C@H](O)[C@](O)(F)C#N → CC=O.N=C=C(O)F: 257, +229
C=CC(C)(C(C)=O)C(C)C → C=C=C(C)C(C)C.CC=O: 386, +153
CN=C=C=NC(C)O → C/N=C/C#N.CC=O: 60, -113
CC(O)CSCP(O)CO → CC=O.CSCP(O)CO: 393, +77
C/C(=N\CC(C)(C)C)C(C)O → C/C=N\CC(C)(C)C.CC=O: 410, +91
C=CCC(C(C)=O)C(=O)C=O → C=C/C=C/C(=O)C=O.CC=O: 310, +93